Partners for CP(C)CN=C=O: lowest calculated barriers found (gas phase, no zero-point energy; relative to separate molecules; closed-shell steps only; ±3 kJ/mol)

| partner | products | barrier (kJ/mol) | reaction energy (kJ/mol) |
|---|---|---|---|
| ethanol | CCOC(=O)NCP(C)C | 125 | -112 |
| silane | CP(C)CN([SiH3])C=O | 133 | -136 |
| methyl vinyl ether | COCCC(=O)/N=C\P(C)C | 153 | -37 |
| 1-methoxybutadiene | CO/C=C/CCC(=O)/N=C\P(C)C | 144 | -39 |
| boron trifluoride | CP(C)CN(C#[O+])[B-](F)(F)F | -18 | -30 |
| trimethylamine | CN(C)C/C(O)=N\CP(C)C | 344 | -23 |
| hydroxylamine | CP(C)C/N=C(/O)ON | 174 | -4 |
| hydrogen chloride | CP(C)CNC(=O)Cl | 85 | -67 |
| phosphine | CP(C)CN(P)C=O | 227 | -77 |
| methanol | CO/C(O)=N\CP(C)C | 182 | -22 |